Calculated reactions, lowest barriers found (gas phase, no zero-point energy; relative to separate molecules; closed-shell steps only; machine-learned potential)

reaction, barrier, reaction energy (kcal/mol)
C=NC(=O)N=N.NC1=C=NSN1>>C=N/C(=N/[NH-])Oc1ns[nH]c1=[NH2+]  19 ± 2  -7 ± 1
C#CC#C[C@]1(F)C[C@@H]1C>>C#CC#CC(F)CC=C  67 ± 2  -4 ± 1
BrC#CC1=CB1.N=C1C[C@H]2C[C@@H]12>>BrC(=C=C1[BH-]=C1)/[NH+]=C1\C[C@H]2C[C@@H]12  16 ± 1  1 ± 1
BrC#CC1=CB1.N=C1C[C@H]2C[C@@H]12>>B=C(C#CBr)C/N=C1/C[C@H]2C[C@@H]12  57 ± 1  4 ± 1
NC(N)=C(O)S.NNC=C=O>>N=C(N)C(O)(S)/C(O)=C\NN  2 ± 1  -33 ± 1
NC(N)=C(O)S.NNC=C=O>>NNC(C=O)C(N)(N)C(O)=S  24 ± 1  -38 ± 1
NC(N)=C(O)S.NNC=C=O>>NNCC(=O)SC(O)=C(N)N  31 ± 1  -42 ± 1
NC(N)=C(O)S.NNC=C=O>>N=C(N)[C@](O)(S)[C@H](C=O)NN  41 ± 1  -39 ± 1